Isomers by computed energy, kcal/mol (gas phase, no zero-point energy; best shapes found)

isomer,energy
CC#COC1=C(C)C(=O)OC1,0.0
CC#COC(C=O)C(C)=C=O,30.9 ± 0.4
C=C1C(=O)OC/C1=[O+]/[C-]=C/C,36.5 ± 2.1